Addition, calculated barrier and reaction energy (gas phase, electronic energies; relative to separate molecules; closed-shell steps only; machine-learned potential)

barrier, reaction energy in eV
CC1=C(N)CS1.CCNSO → C[C@H]1SC[C@]1(N)CCNSO: 3.75 ± 0.09, -0.89 ± 0.03
C=CC1CC1=O.FC1C=CSC1 → C=CC1=C(O[C@H]2C[C@H](F)CS2)C1: 1.76 ± 0.04, 0.01 ± 0.04
CC(=S)C1NP1.O=C=C1CC1 → CC(=S)C1PN1C(O)=C1CC1: 1.26 ± 0.04, -0.58 ± 0.03
C=C(N)C(O)=S.O=CC1(F)NS1 → C=C(N)C(=O)S[C@H](O)[C@@]1(F)NS1: 0.14 ± 0.04, -0.72 ± 0.04
CCP(N)CO.S=C1NS1 → CCP(CO)[NH2+]C1([S-])NS1: 0.22 ± 0.03, -0.20 ± 0.03
C=CNP.NC1C=CCO1 → N[C@H]1OCC[C@@H]1C/C=N/P: 1.38 ± 0.03, -0.98 ± 0.03
C=C(O)OCN.CC=C=CC=S → C=C(O)OC[NH2+]C(=C\C)/C=C/[S-]: 1.22 ± 0.04, 0.48 ± 0.04
CC/C(P)=N\P.SCC1=CCC1 → CCC(P)(NP)SCC1=CCC1: 1.39 ± 0.04, -0.71 ± 0.04
C=C(N)SC.C=C1O[C@H]2S[C@@H]12 → CSC(=N)C[C@]1(C)O[C@H]2S[C@H]21: 1.44 ± 0.03, -1.55 ± 0.03
C=C1CNCP1.CC(C)/C=C\Br → CC(C)=C[C@H](Br)[C@@]1(C)CNCP1: 1.76 ± 0.04, -1.23 ± 0.04